Calculated relative energies of isomers, kcal/mol (gas phase, electronic energies; best shapes found; machine-learned potential, ±0.7 kcal/mol)

| isomer | energy |
|---|---|
| C#CC(=O)OC(=C)C | 0 |
| C=C(C)OC#CC=O | 22 |
| C=C1CC(C=O)[C]O1 | 25 |
| CC1=[O+][C-]=C(C=O)C1 | 30 |

---

| isomer | energy |
|---|---|
| CS[SiH]1CCOCC1=C=O | 0 |
| C=C(C=O)[SiH](CC=O)SC | 3 |
| C=C[SiH](SC)C(=C=O)CO | 11 |
| C=COCC(=C=O)[SiH2]SC | 24 |
| CS[Si]12CCOCC1=C2O | 40 |

---

| isomer | energy |
|---|---|
| CC(C)Oc1ccco1 | 0 |
| C#CCC(=O)OC(C)C | 11 |
| CC(C)OC(=O)C1C=C1 | 27 |
| CC(C)OC1C=C=CO1 | 73 |

---

| isomer | energy |
|---|---|
| CC(=O)NCC(=O)OC(C)C | 0 |
| C/C(O)=N\CC(=O)OC(C)C | 15 |
| C=C(O)NCC(=O)OC(C)C | 26 |
| CC(C)OC1=CNC(C)(O)O1 | 39 |

---

| isomer | energy |
|---|---|
| O=C=C1C(=O)[C@@H]2C[C@H]1O2 | 0 |
| C=C=C(O)C(=C=O)C=O | 5 |
| O=C=C1[C@@H]2C[C@@]1(O)[C]O2 | 59 |
| O=C=C1C(O)=C2CC1O2 | 70 |

---

| isomer | energy |
|---|---|
| CB(S)/C=C/C(=S)C(C)C | 0 |
| CC(C)C1=CC2S[B-]2(C)[SH+]1 | 5 |
| CB1SC1CC(=S)C(C)C | 9 |
| CB1SC1CC(S)=C(C)C | 10 |
| CBC(=S)CC(=S)C(C)C | 32 |